Loss of hydrogen fluoride, calculated barrier (gas phase, no zero-point energy; closed-shell steps only; from a machine-learned potential, ±0.6 kcal/mol)

barrier in kcal/mol
OB(O)OCCF → C=COB(O)O.F: 65
CCCOCC1(F)CC1 → CCCOC=C1CC1.F: 72
OC/C(F)=C1\COCS1 → F.OC=C=C1COCS1: 77
OCO/C=N/CC(F)CF → C=C(F)C/N=C/OCO.F: 73
N#[N+]CC(F)F → F.N#[N+]/C=C/F: 62
CC[C@@H](F)[Si@H](C)O → CC/C=[Si](/C)O.F: 76